Calculated reactions, lowest barriers found (electronic energies, gas phase; products apart; closed-shell steps only)

COC(C)(F)OC

| product | reaction energy (kcal/mol) | barrier (kcal/mol) | kind |
|---|---|---|---|
| C=C(OC)OC.F | 25.8 ± 0.5 | 42.9 ± 0.5 | loss of hydrogen fluoride |
| CC(=O)F.COC | 5.7 ± 0.5 | 70.7 ± 0.5 |  |
| C=C(F)OC.CO | 30.9 ± 0.5 | 74.0 ± 0.5 | loss of methanol |
| CF.COC(C)=O | 0.1 ± 0.5 | 77.2 ± 0.5 | loss of fluoromethane |
| C.C=O.CC(=O)F | 9.5 ± 0.5 | 89.6 ± 0.5 |  |
| C=O.COC(C)F | 20.6 ± 0.5 | 95.4 ± 0.5 | loss of formaldehyde |
| COC(C)(C)OF | 76.2 ± 0.5 | 114.3 ± 0.7 |  |

COC(C)(OC)[Si](C)(C)C

| product | reaction energy (kcal/mol) | barrier (kcal/mol) | kind |
|---|---|---|---|
| C=C(OC)[Si](C)(C)C.CO | 14.7 ± 0.7 | 57.6 ± 0.7 | loss of methanol |
| C=O.COC(C)[Si](C)(C)C | 15.7 ± 0.7 | 75.7 ± 0.7 | loss of formaldehyde |
| C=[Si](C)C.COC(C)OC | 46.3 ± 0.7 | 95.3 ± 0.7 |  |

COC(C#N)(CF)OC

| product | reaction energy (kcal/mol) | barrier (kcal/mol) | kind |
|---|---|---|---|
| C=O.COC(=C=N)CF | 41.6 ± 0.6 | 61.1 ± 0.6 | loss of formaldehyde |
| CO.CO/C(C#N)=C\F | 20.8 ± 0.6 | 72.3 ± 0.7 | loss of methanol |
| COC.N#CC(=O)CF | 14.4 ± 0.6 | 73.3 ± 0.6 |  |
| CO.CO/C(C#N)=C/F | 21.7 ± 0.6 | 76.1 ± 0.7 | loss of methanol |
| C=O.COC1(CF)C=N1 | 49.8 ± 0.6 | 79.5 ± 0.6 | loss of formaldehyde |
| COC1(CF)[C]NCO1 | 26.3 ± 0.6 | 80.0 ± 0.6 |  |
| CC#N.COC(=O)CF | -21.1 ± 0.6 | 85.5 ± 0.6 |  |

C=CCC(OC)OC

| product | reaction energy (kcal/mol) | barrier (kcal/mol) | kind |
|---|---|---|---|
| C=C/C=C/OC.CO | 15.2 ± 0.3 | 65.3 ± 0.3 | loss of methanol |
| C=CCC=O.COC | 12.2 ± 0.3 | 76.5 ± 0.3 |  |
| C=CCC.COC=O | -11.9 ± 0.3 | 86.5 ± 0.3 |  |
| CO[C@H]1C[C@@H](C)CO1 | -23.2 ± 0.3 | 90.0 ± 0.4 |  |
| CO[C@H]1C[C@H](C)CO1 | -23.4 ± 0.3 | 97.0 ± 2.0 |  |
| C.C=CCC(=O)OC | -19.9 ± 0.3 | 98.6 ± 0.3 | loss of methane |
| C=CC(COC)OC | 7.2 ± 0.3 | 105.5 ± 0.3 |  |

COC(CCCl)(OC)c1ccc(N)cc1

| product | reaction energy (kcal/mol) | barrier (kcal/mol) | kind |
|---|---|---|---|
| C=O.CO/C(CCCl)=C1/C=CC(N)=CC1 | 45.1 ± 1.1 | 68.6 ± 1.1 | loss of formaldehyde |
| CO[C@]1(CCCl)OC[C@H]2C=C(N)CC=C21 | 14.6 ± 1.1 | 104.3 ± 1.1 |  |

COCCC(OC)OC

| product | reaction energy (kcal/mol) | barrier (kcal/mol) | kind |
|---|---|---|---|
| COC.COCCC=O | 12.2 ± 0.4 | 76.9 ± 0.4 |  |
| C=O.CCC(OC)OC | 9.5 ± 0.4 | 89.9 ± 2.0 | loss of formaldehyde |
| COCC(COC)OC | 8.1 ± 0.4 | 109.7 ± 0.4 |  |